Computed reactions, easiest found (electronic energies, gas phase; relative to separate molecules; products apart, ions in contact; closed-shell steps only)

CN[C@]1(CCC(=N)[SiH3])C[C@@H]1C
* C=CC(C)(CCC(=N)[SiH3])NC, energy change -3.0 ± 0.8 kcal/mol, Ea = 80.1 ± 0.8 kcal/mol

* * *

O=C1NNN1.OC(F)(F)S
* OC1(OC(F)(F)S)NNN1, energy change 8.9 ± 0.7 kcal/mol, Ea = 27.3 ± 0.7 kcal/mol

* * *

CN[C@H](F)[N+](=S)[BH2-][C@@H]1N[C@H]1Br
* CN[C@H](F)N(S)B[C@@H]1N[C@H]1Br, energy change -48.2 ± 0.8 kcal/mol, Ea = 19.1 ± 0.8 kcal/mol

* * *

N#CC(CN)CN
* C=C(C#N)CN.N, energy change 14.6 ± 0.5 kcal/mol, Ea = 55.4 ± 0.5 kcal/mol
* C=N.N=C=CCN, energy change 50.5 ± 0.5 kcal/mol, Ea = 58.5 ± 0.5 kcal/mol
* NCC=C=NCN, energy change 29.4 ± 0.5 kcal/mol, Ea = 73.3 ± 0.5 kcal/mol
* N=C1NCC1CN, energy change 13.8 ± 0.5 kcal/mol, Ea = 88.0 ± 0.5 kcal/mol
* NCC1[C]NNC1, energy change 58.3 ± 0.5 kcal/mol, Ea = 89.1 ± 0.5 kcal/mol
* C=N.N#CCCN, energy change 22.8 ± 0.5 kcal/mol, Ea = 107.2 ± 0.5 kcal/mol
* N#CC(C=N)CN.[H][H], energy change 32.6 ± 0.5 kcal/mol, Ea = 111.2 ± 0.5 kcal/mol

* * *

CCC(O)=C=C(C)F
* CC#CC(=O)CC.F, energy change 0.9 ± 0.6 kcal/mol, Ea = 31.7 ± 0.6 kcal/mol
* CCC(=O)/C=C(\C)F, energy change -28.1 ± 0.6 kcal/mol, Ea = 41.5 ± 0.6 kcal/mol
* C.CCC(=O)C#CF, energy change 30.4 ± 0.6 kcal/mol, Ea = 86.3 ± 0.6 kcal/mol
* CC1(F)C=C(O)CC1, energy change -34.3 ± 0.6 kcal/mol, Ea = 97.6 ± 0.6 kcal/mol

* * *

CC([O-])(CBr)CC#N
* CC(=O)CCC#N.[Br-], energy change -42.9 ± 0.6 kcal/mol, Ea = 15.0 ± 0.6 kcal/mol
* CC1(CBr)CO1.[C-]#N, energy change 25.2 ± 0.6 kcal/mol, Ea = 41.4 ± 0.6 kcal/mol
* C.N#C/C=C(\[O-])CBr, energy change -7.4 ± 0.6 kcal/mol, Ea = 57.3 ± 0.6 kcal/mol
* [C-]#[N+]CC(C)([O-])CBr, energy change 23.8 ± 0.6 kcal/mol, Ea = 73.0 ± 0.6 kcal/mol
* C[C@H]([O-])[C@@H](C#N)CBr, energy change 7.8 ± 0.6 kcal/mol, Ea = 79.2 ± 0.6 kcal/mol
* C=C(CBr)CC(=N)[O-], energy change -1.8 ± 0.6 kcal/mol, Ea = 99.7 ± 0.6 kcal/mol

* * *

CC1=NC[C@H](C)[C@@H]1C
* C.CC1=CC(C)C=N1, energy change 18.7 ± 0.6 kcal/mol, Ea = 79.9 ± 0.6 kcal/mol
* C=C=NCC(C)CC, energy change 29.8 ± 0.6 kcal/mol, Ea = 103.6 ± 0.6 kcal/mol
* C=C/C(C)=N\CCC, energy change 21.5 ± 0.6 kcal/mol, Ea = 111.0 ± 0.6 kcal/mol

* * *

O=C1NCON1.O=NC(=S)SS
* O=NC(S)(SS)N1CONC1=O, energy change -15.9 ± 0.9 kcal/mol, Ea = 25.6 ± 0.9 kcal/mol
* O=C1NOC(O/N=C(\S)SS)N1, energy change -43.0 ± 0.8 kcal/mol, Ea = 26.7 ± 2.2 kcal/mol
* SS[C-]1N2OC3(NCON3)O[S+]12, energy change 44.4 ± 0.8 kcal/mol, Ea = 50.6 ± 0.8 kcal/mol